Computed reactant, transition state and product (electronic energies, gas phase; ±0.6 kcal/mol)

COC(=O)C/C=C/O[N+](=O)[O-] → COC(=O)CC(C=O)ON=O ([2,3] sigmatropic shift)

Start (Å)
C 0.157 -1.685 -1.072
C -0.279 -0.988 -0.032
C -0.629 0.459 -0.137
O 0.582 -2.991 -0.862
N 0.134 -3.893 -1.874
O 0.545 -5.001 -1.707
O -0.571 -3.443 -2.738
C 0.011 1.279 0.958
O 0.463 0.837 1.981
O -0.026 2.585 0.660
C 0.486 3.441 1.690
H 0.286 -1.304 -2.073
H -0.365 -1.466 0.934
H -0.360 0.877 -1.106
H -1.708 0.596 -0.026
H 0.389 4.449 1.305
H 1.525 3.202 1.897
H -0.096 3.318 2.600

Saddle point (Å), 20.8 kcal/mol above the start
C 1.233 -1.803 -1.552
C 0.769 -1.029 -0.444
C 0.157 0.307 -0.608
O 1.557 -2.977 -1.391
N -0.797 -3.363 -0.594
O -1.582 -4.273 -0.577
O -1.064 -2.177 -0.399
C 0.109 1.089 0.682
O 0.388 0.651 1.767
O -0.307 2.339 0.458
C -0.436 3.143 1.639
H 1.158 -1.366 -2.559
H 0.988 -1.387 0.550
H 0.659 0.894 -1.379
H -0.879 0.193 -0.950
H -0.737 4.124 1.291
H 0.513 3.193 2.166
H -1.190 2.720 2.298

Product (Å), -36.2 kcal/mol from the start
C 1.002 -1.805 -2.057
C 0.393 -1.219 -0.799
C 0.549 0.282 -0.724
O 1.932 -1.310 -2.639
N -1.257 -2.447 0.349
O -2.392 -2.688 0.414
O -0.990 -1.560 -0.773
C 0.200 0.796 0.647
O 0.228 0.138 1.656
O -0.130 2.091 0.609
C -0.426 2.668 1.888
H 0.533 -2.744 -2.397
H 0.875 -1.692 0.063
H 1.586 0.545 -0.943
H -0.071 0.771 -1.472
H -0.714 3.692 1.684
H 0.453 2.635 2.526
H -1.236 2.126 2.366

Bond lengths, start to saddle to product (Å; atoms in order): O4–N5 1.43, 2.51, 4.52; C2–O7 3.67, 2.16, 1.43


C(=C\C1CO1)/CC1CC1 → O=CC/C=C/CC1CC1

Start (Å)
C -0.097 1.100 1.067
C 0.453 -0.108 0.932
C 1.343 -0.510 -0.202
C -0.998 1.458 2.174
C -2.021 2.494 2.017
O -0.819 2.770 2.733
C 0.753 -1.631 -1.023
C 1.122 -1.751 -2.473
C -0.261 -1.302 -2.077
H 0.113 1.884 0.348
H 0.231 -0.870 1.675
H 1.519 0.353 -0.848
H 2.317 -0.823 0.186
H -1.170 0.686 2.917
H -2.918 2.453 2.621
H -2.111 2.997 1.063
H 0.603 -2.561 -0.491
H 1.234 -2.738 -2.895
H 1.793 -1.006 -2.876
H -1.080 -1.987 -2.235
H -0.509 -0.259 -2.213

Saddle point (Å), 49.6 kcal/mol above the start
C -0.356 0.807 1.053
C 0.453 -0.294 1.131
C 1.462 -0.640 0.087
C -1.458 1.010 1.881
C -2.212 2.292 1.841
O -1.398 3.305 1.489
C 0.859 -1.498 -1.007
C 1.464 -1.469 -2.380
C 0.127 -0.822 -2.127
H -0.171 1.559 0.292
H 0.315 -0.982 1.959
H 1.845 0.275 -0.369
H 2.310 -1.161 0.536
H -1.667 0.292 2.667
H -2.524 2.473 2.891
H -3.145 2.196 1.258
H 0.458 -2.448 -0.678
H 1.484 -2.384 -2.949
H 2.314 -0.819 -2.531
H -0.752 -1.299 -2.531
H 0.090 0.258 -2.112

Product (Å), -20.8 kcal/mol from the start
C -0.480 1.058 0.917
C 0.107 -0.133 0.826
C 1.181 -0.475 -0.160
C -1.566 1.376 1.892
C -1.318 2.615 2.711
O -0.371 3.350 2.577
C 0.764 -1.581 -1.100
C 1.375 -1.652 -2.468
C -0.064 -1.237 -2.302
H -0.160 1.865 0.269
H -0.213 -0.931 1.491
H 1.433 0.415 -0.743
H 2.087 -0.777 0.371
H -1.740 0.545 2.580
H -2.092 2.834 3.470
H -2.524 1.540 1.383
H 0.545 -2.529 -0.626
H 1.578 -2.623 -2.891
H 2.089 -0.884 -2.731
H -0.828 -1.929 -2.618
H -0.304 -0.194 -2.449

Bond lengths, start to saddle to product (Å; atoms in order): C4–O6 1.44, 2.33, 2.41; C5–H16 1.08, 1.10, 2.09; C4–H16 2.20, 2.15, 1.10


BrC1=NC=C=CO1 → C#C/C=N\C(=O)Br (ring opening)

Start (Å)
Br -2.234 -2.112 0.185
C -0.928 -0.789 0.011
N -1.107 0.224 -0.769
C -0.079 1.122 -0.803
C 1.127 1.068 -0.079
C 1.150 -0.060 0.685
O 0.133 -1.012 0.746
H -0.280 1.942 -1.482
H 1.932 -0.400 1.351

Saddle point (Å), 4.0 kcal/mol above the start
Br -2.462 -1.926 -0.049
C -0.995 -0.734 -0.023
N 0.023 -1.091 0.759
C 1.068 -0.270 0.797
C 1.215 0.955 0.088
C 0.220 1.294 -0.670
O -1.110 0.285 -0.742
H 1.859 -0.618 1.450
H -0.104 2.065 -1.343

Product (Å), -27.5 kcal/mol from the start
Br -2.513 -2.495 0.299
C -1.306 -1.032 -0.007
N -0.128 -1.226 0.757
C 0.780 -0.318 0.670
C 0.793 0.887 -0.092
C 0.960 1.935 -0.672
O -1.585 -0.144 -0.743
H 1.670 -0.493 1.264
H 1.048 2.846 -1.208

Changing bonds at start, saddle and product (Å; atoms numbered as listed): C6–O7 1.39, 1.67, 3.29